Calculated reaction path (gas phase, electronic energies; ±0.5 kcal/mol)

CC#Cc1ccco1.[OH-] → CC#Cc1cc[c-]o1.O (hydrogen transfer between molecules)

Start (Å)
C 0.6 2.2 -0.6
C -0.5 1.4 -0.9
C -0.3 0.2 -0.2
O 0.9 0.3 0.5
C 1.4 1.6 0.2
C -1.0 -1.0 -0.1
C -1.6 -2.1 -0.0
C -2.3 -3.3 0.1
H 0.7 3.2 -1.0
H -1.4 1.5 -1.5
H 2.4 1.9 0.7
H -2.9 -3.4 0.9
H -2.8 -3.5 -0.8
H -1.5 -4.2 0.2
O 3.7 2.6 1.4
H 4.5 2.1 1.4

Saddle point (Å), 1.1 kcal/mol above the start
C 0.5 2.3 -0.6
C -0.5 1.4 -0.9
C -0.2 0.2 -0.2
O 0.9 0.4 0.5
C 1.4 1.7 0.3
C -0.9 -1.0 -0.1
C -1.5 -2.1 -0.0
C -2.2 -3.3 0.1
H 0.7 3.3 -1.0
H -1.4 1.5 -1.6
H 2.5 2.0 0.8
H -2.9 -3.4 0.9
H -2.8 -3.5 -0.8
H -1.5 -4.2 0.2
O 3.6 2.5 1.4
H 4.3 1.8 1.3

Product (Å), -3.8 kcal/mol from the start
C 0.5 2.3 -0.7
C -0.6 1.4 -1.0
C -0.3 0.2 -0.3
O 0.8 0.4 0.5
C 1.4 1.7 0.2
C -1.0 -1.0 -0.2
C -1.5 -2.1 -0.1
C -2.2 -3.4 0.0
H 0.6 3.3 -1.1
H -1.4 1.5 -1.6
H 2.9 2.2 1.1
H -2.9 -3.4 0.9
H -2.8 -3.6 -0.9
H -1.5 -4.2 0.2
O 3.8 2.4 1.6
H 4.3 1.7 1.4

Changing bonds at start, saddle and product (Å; atoms numbered as listed): C5–H11 1.14, 1.30, 1.85; H11–O15 1.63, 1.31, 1.01


CC(=O)C1=C[C@@H](C)[C@@H]1NS → C/C=C/C(=C/NS)C(C)=O (ring opening)

Start (Å)
C 0.3 0.7 3.2
C -0.6 0.7 2.0
O -1.7 1.2 2.0
C -0.1 0.2 0.7
C 1.1 -0.3 0.3
C 0.7 -0.5 -1.1
C 0.8 -1.9 -1.7
C -0.7 -0.0 -0.6
N -1.2 1.2 -1.2
S -1.9 1.0 -2.8
H 0.4 -0.4 3.5
H -0.2 1.2 4.0
H 1.2 1.1 3.0
H 2.1 -0.4 0.8
H 1.1 0.3 -1.8
H 0.4 -2.6 -1.0
H 1.9 -2.1 -1.9
H 0.3 -1.9 -2.7
H -1.4 -0.8 -0.7
H -1.9 1.6 -0.6
H -1.0 1.8 -3.4

Saddle point (Å), 23.0 kcal/mol above the start
C -0.1 0.7 3.1
C -0.7 1.0 1.8
O -1.5 1.9 1.6
C -0.2 0.1 0.7
C 0.9 -0.6 0.5
C 1.2 -0.6 -0.9
C 1.7 -1.8 -1.6
C -0.8 0.0 -0.7
N -1.4 1.1 -1.3
S -2.6 0.9 -2.4
H 0.1 -0.3 3.3
H -0.8 1.1 3.9
H 0.8 1.2 3.2
H 1.5 -1.1 1.3
H 1.3 0.4 -1.3
H 1.3 -2.7 -1.3
H 2.8 -1.8 -1.5
H 1.5 -1.7 -2.7
H -1.1 -0.9 -1.0
H -1.5 1.9 -0.7
H -1.9 1.2 -3.5

Product (Å), -16.9 kcal/mol from the start
C 0.1 0.6 2.7
C -0.7 0.9 1.5
O -1.6 1.8 1.5
C -0.4 0.2 0.2
C 0.6 -0.8 0.2
C 1.4 -1.0 -0.9
C 2.5 -2.0 -1.0
C -1.2 0.4 -0.9
N -2.2 1.3 -1.0
S -3.2 1.4 -2.3
H -0.1 -0.4 3.0
H -0.2 1.3 3.5
H 1.2 0.7 2.5
H 0.8 -1.4 1.0
H 1.4 -0.3 -1.7
H 2.5 -2.6 -0.0
H 3.5 -1.6 -1.1
H 2.3 -2.7 -1.8
H -1.1 -0.2 -1.8
H -2.4 1.9 -0.1
H -2.6 2.4 -3.0

Bond lengths, start to saddle to product (Å; atoms in order): C6–C8 1.56, 2.06, 3.01